Lowest calculated barriers found (gas phase, electronic energies; products apart; from a machine-learned potential, ±3 kJ/mol)

reaction, barrier, reaction energy (kJ/mol)
NC(=O)C1CCCC1=O -> N=C=O.OC1=CCCC1 | 182 | 130
NC(=O)C1CCCC1=O -> N=C(O)C1CCCC1=O | 201 | 60
NC(=O)C1CCCC1=O -> N/C(O)=C1\CCCC1=O | 252 | 26
NC(=O)C1CCCC1=O -> N/C(O)=C1/CCCC1=O | 252 | 47
NC(=O)C1CCCC1=O -> N=C1O[C@@]2(O)CCC[C@@H]12 | 258 | 112
NC(=O)C1CCCC1=O -> NC(=O)C1=C(O)CCC1 | 306 | 4
NC(=O)C1CCCC1=O -> CCCC(=C=O)C(N)=O | 337 | 87
NC(=O)C1CCCC1=O -> CCCC1C(=O)NC1=O | 370 | 59
NC(=O)C1CCCC1=O -> N=C=O.O=C1CCCC1 | 374 | 82